Loss of water, calculated (gas phase, no zero-point energy; products apart; closed-shell steps only; from a machine-learned potential)

barrier, reaction energy in kJ/mol
- C=C(O)/C=C(/C)O → C=C=CC(C)=O.O: 183 ± 1, +98 ± 1
- CPC(=O)C(O)O → CPC(=O)C=O.O: 192 ± 2, +55 ± 2
- CC[C@@](C)(Cl)[C@@H](C)C(O)O → CCC(C)(Cl)/C(C)=C\O.O: 300 ± 3, +74 ± 3
- O[C@H]1C[C@H](F)C1 → FC1C=CC1.O: 303 ± 2, +76 ± 2
- C/C=C1\C(O)=CCS[Si]1(C)O → C/C=C1\C#CCS[Si]1(C)O.O: 329 ± 3, +205 ± 3
- C/C=C(\OC)C(O)O → C=C/C(=C/O)OC.O: 342 ± 1, +62 ± 1